Calculated barriers (gas phase, no zero-point energy; relative to separate molecules; ±0.9 kcal/mol)

**CN=C=CC=O.O/C=C1/NC1O**
→ C/N=C(/CC=O)N1/C(=C/O)C1O: activation energy 42.0 kcal/mol  (addition)